Computed reactant, transition state and product (gas phase, electronic energies; machine-learned potential, ±0.8 kcal/mol)

C=C(C(S)CF)N(P)COC → COC/[N+]([PH-])=C(/C)C(S)CF ([1,4] hydrogen shift)

Reactant (Å):
C -1.730 0.858 -1.638
C -0.833 0.445 -0.734
C -0.968 0.765 0.740
S -1.951 -0.465 1.662
C -1.456 2.171 1.037
F -2.800 2.328 0.727
N 0.328 -0.272 -1.104
P 1.059 0.025 -2.623
C 0.920 -1.192 -0.184
O 1.902 -0.533 0.599
C 2.540 -1.443 1.471
H -1.631 0.603 -2.681
H -2.562 1.476 -1.341
H 0.023 0.697 1.195
H -3.092 -0.250 0.999
H -0.898 2.897 0.448
H -1.348 2.378 2.100
H 1.005 -1.278 -3.187
H 2.403 -0.130 -2.219
H 0.153 -1.621 0.468
H 1.394 -2.003 -0.746
H 3.291 -0.888 2.023
H 1.828 -1.886 2.173
H 3.026 -2.249 0.912

Transition state (Å), 33.2 kcal/mol above it:
C -1.283 0.866 -1.840
C -0.578 0.382 -0.725
C -1.053 0.471 0.698
S -1.961 -1.028 1.235
C -1.848 1.721 1.017
F -3.106 1.682 0.435
N 0.490 -0.388 -1.020
P 0.735 -0.717 -2.720
C 1.304 -0.991 -0.001
O 2.104 -0.001 0.598
C 2.957 -0.568 1.572
H -0.724 1.438 -2.577
H -2.283 1.244 -1.673
H -0.179 0.501 1.351
H -2.995 -0.854 0.404
H -1.336 2.604 0.635
H -1.993 1.801 2.093
H -0.928 -0.319 -2.662
H 1.124 -2.067 -2.482
H 0.672 -1.473 0.754
H 1.928 -1.753 -0.473
H 3.540 0.242 1.996
H 2.384 -1.057 2.364
H 3.634 -1.301 1.122

Product (Å), at +10.9 kcal/mol:
C -1.368 0.789 -1.912
C -0.594 0.245 -0.774
C -1.018 0.408 0.649
S -2.066 -0.984 1.242
C -1.677 1.739 0.966
F -2.968 1.810 0.461
N 0.469 -0.488 -1.100
P 0.919 -0.763 -2.762
C 1.250 -1.098 -0.030
O 1.963 -0.092 0.640
C 2.798 -0.653 1.634
H -0.708 1.399 -2.544
H -2.225 1.371 -1.596
H -0.141 0.364 1.295
H -3.111 -0.707 0.455
H -1.109 2.560 0.528
H -1.747 1.863 2.044
H -1.700 -0.035 -2.558
H 2.076 -1.485 -2.400
H 0.572 -1.621 0.654
H 1.929 -1.822 -0.476
H 3.329 0.168 2.103
H 2.212 -1.185 2.390
H 3.519 -1.346 1.193

Changing bonds at start, saddle and product (Å; atoms numbered as listed): P8-H18 1.42, 1.71, 2.73; C1-H18 3.80, 1.49, 1.10